Easiest reactions found, calculated (gas phase, electronic energies; reactants and products apart; machine-learned potential)

CO[C@@]1(CO)OO[C@@H]([SiH3])O1
→ COC(=O)CO.O=CO[SiH3]: ΔE = -101 ± 1 kcal/mol, Ea = 19 ± 1 kcal/mol
→ COC(CO)(O[SiH3])OC=O: ΔE = -96 ± 1 kcal/mol, Ea = 35 ± 2 kcal/mol


CC1=C=C(N)B1.COC(Br)=C=S
→ CO/C(Br)=C(/[S-])C1=C(C)BC1=[NH2+]: ΔE = -69 ± 1 kcal/mol, Ea = -4 ± 1 kcal/mol
→ COC(Br)(C#[S+])C1(N)[BH-]2C(C)=C21: ΔE = 4 ± 2 kcal/mol, Ea = 28 ± 2 kcal/mol


CC1NN(C)C(=N)O1
→ C/C=N/N(C)C(=N)O: ΔE = -1 ± 1 kcal/mol, Ea = 36 ± 1 kcal/mol
→ C=CNN(C)C(=N)O: ΔE = 13 ± 1 kcal/mol, Ea = 53 ± 1 kcal/mol
→ CC(O)NN(C)C#N: ΔE = 16 ± 1 kcal/mol, Ea = 74 ± 1 kcal/mol
→ CC(=O)NN(C)C=N: ΔE = -5 ± 1 kcal/mol, Ea = 86 ± 1 kcal/mol


CCCC(S)(CC)C(=O)O
→ CCCC1(CC)SC1(O)O: ΔE = 22 ± 1 kcal/mol, Ea = 40 ± 1 kcal/mol
→ CCCC1(CC)SC1=O.O: ΔE = 30 ± 1 kcal/mol, Ea = 49 ± 1 kcal/mol
→ C/C=C(\CCC)C(=O)O.S: ΔE = 16 ± 1 kcal/mol, Ea = 64 ± 1 kcal/mol
→ CCCC(S)CC.O=C=O: ΔE = -6 ± 1 kcal/mol, Ea = 75 ± 1 kcal/mol
→ CC.CCCC(=S)C(=O)O: ΔE = 21 ± 1 kcal/mol, Ea = 80 ± 1 kcal/mol
→ CCC.CCC(=S)C(=O)O: ΔE = 21 ± 1 kcal/mol, Ea = 81 ± 1 kcal/mol
→ C/C=C(/S)CCC.O[C]O: ΔE = 69 ± 1 kcal/mol, Ea = 86 ± 1 kcal/mol